Computed reactions and their energies (gas phase, no zero-point energy; relative to the pair in contact; products in contact; closed-shell steps only; ±1 kcal/mol)

O=[N+]([O-])/C=C\Cc1ccccc1.[Br-]
1. Br.C#CCc1ccccc1.O=N[O-]; energy change 49.8 kcal/mol

* * *

Nc1ccc(/C=C/[N+](=O)[O-])cc1.[Br-]
1. Nc1ccc(/C=C\Br)cc1.O=N[O-]; energy change 24.4 kcal/mol
2. Nc1ccc(/C=C/N=O)cc1.[O-]Br; energy change 56.0 kcal/mol

* * *

CC(=O)/C=C/[N+](=O)[O-].[Br-]
1. CC(=O)/C=C/Br.O=N[O-]; energy change 17.1 kcal/mol